Calculated reactions, lowest barriers found (electronic energies, gas phase; reactants and products apart; closed-shell steps only)

reaction, barrier, reaction energy (kcal/mol)
CC(Br)C1=CCN=C(O)OC1 >> C=C([C@@H](C)Br)[C@@H]1CN1C(=O)O  32.2 ± 0.8  2.5 ± 0.8
CC(Br)C1=CCN=C(O)OC1 >> CC(Br)C1=CCNC(=O)OC1  32.9 ± 0.8  -12.7 ± 0.8
CC(Br)C1=CCN=C(O)OC1 >> CC(Br)/C(=C/CN=C=O)CO  45.5 ± 0.8  -1.9 ± 0.8
CC(Br)C1=CCN=C(O)OC1 >> C[C@@H](Br)C1=CO[C@@]2(O)NC[C@@H]12  63.3 ± 0.9  8.3 ± 0.8
CC(Br)C1=CCN=C(O)OC1 >> C[C@@H](Br)[C@@H]1COC(=O)N2C[C@H]12  69.9 ± 0.8  4.8 ± 0.8
BC(=C)C(C)(C=S)CC >> CC[C@@](C)(C=S)[C@@H]1BC1  53.0 ± 0.6  12.1 ± 0.6
BC(=C)C(C)(C=S)CC >> BC(=C)C(=C)CC.C=S  66.0 ± 2.1  25.8 ± 0.6
BC(=C)C(C)(C=S)CC >> B[C@@H]1CCC[C@]1(C)C=S  75.4 ± 0.6  -12.1 ± 0.6
BC(=C)C(C)(C=S)CC >> B[C@@H](C)[C@@](C)(C=C)C=S  75.6 ± 2.1  5.5 ± 0.6
CC1(Br)CC1=C=O >> CC1=C(C(=O)Br)C1  38.6 ± 0.5  2.3 ± 0.5
CC1(Br)CC1=C=O >> CC(=C=C=O)CBr  46.5 ± 0.5  -5.1 ± 0.5
CC1(Br)CC1=C=O >> C/C(Br)=C1/CC1=O  53.1 ± 0.5  9.0 ± 0.5
CC1(Br)CC1=C=O >> C=C(Br)CC#CO  57.8 ± 0.5  16.0 ± 0.5
C=C1CC1(C)F.CCOCN=O >> CCO/C=N/OC[C@@H]1C[C@@]1(C)F  26.6 ± 0.9  -49.4 ± 0.8
C=C1CC1(C)F.CCOCN=O >> C=C(CCOCN=O)C(C)(C)F  79.8 ± 2.2  -44.5 ± 0.8
C=C1CC1(C)F.CCOCN=O >> CCC[C@@]1(OCN=O)C[C@@]1(C)F  80.3 ± 0.8  -35.8 ± 0.8
CC1=NSCC1O >> Cc1ccsn1.O  60.9 ± 0.5  -9.3 ± 0.5
CC1=NSCC1O >> C=S=N/C(C)=C\O  62.5 ± 0.5  42.4 ± 0.5
CC1=NSCC1O >> C[C@@]12NSC[C@@H]1O2  71.4 ± 0.5  21.7 ± 0.5
CC1=NSCC1O >> C=C1NSCC1O  73.6 ± 0.5  14.4 ± 0.5
CC1=NSCC1O >> C/C(O)=C(/C)N=S  82.0 ± 0.5  23.7 ± 2.1
CC1=NSCC1O >> C/C(=C/CO)N=S  89.3 ± 0.5  35.7 ± 2.1
CC1=NSCC1O >> CS/N=C(/C)C=O  90.5 ± 0.5  12.8 ± 0.5
CC1=NSCC1O >> C/C=N/SCC=O  92.3 ± 0.5  14.7 ± 0.5
COC(N)(CF)SCN >> COC(=N)CF.NCS  44.1 ± 0.6  6.0 ± 0.6
COC(N)(CF)SCN >> CO/C(N)=C\F.NCS  49.4 ± 0.6  24.8 ± 0.6
COC(N)(CF)SCN >> C=N.COC(N)(S)CF  49.7 ± 0.6  21.1 ± 0.6
COC(N)(CF)SCN >> CO.NCS/C(N)=C/F  64.7 ± 0.6  16.4 ± 0.6
CCOC1(Cl)C=C=CCO1 >> CCOC1=C=C=CCO1.Cl  31.3 ± 0.8  37.5 ± 0.7
CCOC1(Cl)C=C=CCO1 >> C#CC=C.CCOC(=O)Cl  32.5 ± 0.7  -18.0 ± 0.7
CCOC1(Cl)C=C=CCO1 >> C#C/C=C(\Cl)OCC.C=O  36.5 ± 0.7  8.1 ± 0.7
CCOC1(Cl)C=C=CCO1 >> CCOC1=CC#CCO1.Cl  42.8 ± 0.7  34.4 ± 0.7
CCOC1(Cl)C=C=CCO1 >> C=C.OC1(Cl)C=C=CCO1  66.4 ± 0.7  18.8 ± 0.7
CCOC1(Cl)C=C=CCO1 >> Cl[C@@]12OCC=C[C@H]1CCO2  81.7 ± 0.7  -52.7 ± 0.7
CC1=CNCO1.N/C=C1/OC1F >> C[C@@]1([C@H](N)[C@@H]2O[C@@H]2F)C=NCO1  23.7 ± 0.8  -43.4 ± 0.8
C#C/C(C)=C/N.CC(O)C1OO1 >> C#C[C@@H](C)[C@H](N)OC(=O)[C@@H](C)O  25.6 ± 2.2  -103.7 ± 0.8
C=C1C[C@@H]2C[C@H]1CS2 >> C=C1C=CCC1CS  65.2 ± 0.6  9.9 ± 0.6
C=C1C[C@@H]2C[C@H]1CS2 >> C=C(C)C1C=CSC1  75.3 ± 2.1  11.3 ± 0.6
C=C1C[C@@H]2C[C@H]1CS2 >> C=C1[C@H]2CC[C@@H]1SC2  84.7 ± 0.6  3.1 ± 0.6
CO/C=N/SCC=C=O >> C=CC(=O)C(N=S)OC  41.5 ± 0.6  25.2 ± 2.1
CO/C=N/SCC=C=O >> COCn1sccc1=O  58.4 ± 0.6  -26.6 ± 0.6
CO/C=N/SCC=C=O >> COC=N.O=C=CC=S  59.8 ± 0.7  5.0 ± 0.6
CO/C=N/SCC=C=O >> C=C=C=O.COCN=S  75.8 ± 0.7  69.3 ± 2.1
C#CC(=C)C1(C)CC[SiH2]1 >> C#C[C@@]1(C)[Si@@H]2CC[C@@]21C  50.1 ± 0.6  19.1 ± 0.7
C#CC(=C)C1(C)CC[SiH2]1 >> C=C1C(=C)[C@@]2(C)CC[Si@@H]12  52.5 ± 0.6  -15.0 ± 0.6
C#CC(=C)C1(C)CC[SiH2]1 >> C#C[C@@]1(C)C[C@@]12CC[SiH2]2  78.2 ± 2.1  6.3 ± 0.6